Calculated reactions and barriers (gas phase, no zero-point energy; products apart)

reactant: C/C(=N/C(Br)=[C:2](/Cl)C#N)[NH2:1]
product: CC(/N=C(/Br)[CH:2](Cl)C#N)=[NH:1]
bonds: broken N1-H3; formed C2-H3
barrier: 143 ± 3 kJ/mol
reaction energy: 49 ± 3 kJ/mol

reactant: C/C(=N/C(Br)=C(/Cl)C#[N:2])[NH2:1]
product: CC(/N=C(/Br)C(Cl)=C=[NH:2])=[NH:1]
bonds: broken N1-H3; formed N2-H3
barrier: 183 ± 3 kJ/mol
reaction energy: 130 ± 3 kJ/mol

reactant: N#C/C(Cl)=C(Br)\N=C(\[CH3:1])[NH2:2]
product: N#C/C(Cl)=C(/Br)[N-]C(=[CH2:1])[NH3+:2]
bonds: broken C1-H3; formed N2-H3
barrier: 332 ± 3 kJ/mol
reaction energy: 173 ± 3 kJ/mol

reactant: C/[C:1](=N/C(Br)=[C:5](/Cl)[C:4]#[N:3])[NH2:2]
product: C[C:1]#[N+][C-](Br)[C:5]1(Cl)[N:3]=[C:4]1[NH2:2]
bonds: broken C1-N2; formed N2-C4, N3-C5
barrier: 374 ± 9 kJ/mol
reaction energy: 290 ± 3 kJ/mol

reactant: N#C/C(Cl)=C(Br)\N=[C:2](\[CH3:1])[NH2:3]
product: N#C/C(Cl)=C(/Br)N=[C:2]=[NH:3].[CH4:1]
bonds: broken C1-C2, N3-H4; formed C1-H4
barrier: 421 ± 3 kJ/mol
reaction energy: 115 ± 3 kJ/mol